Isomers by computed energy, kJ/mol (gas phase, no zero-point energy; best shapes found; machine-learned potential, ±3 kJ/mol)

CC(N)SCF  0
NCCSCF  14
[CH2-][S+](F)CCN  149

---

CCNC(C)NC(C)=O  0
C[C@H]1N[C@H](C)[C@@](C)(O)N1  29
CC(=O)[C@@H](C)N[C@H](C)N  42
C/C=N/[C@H](C)[C@](C)(N)O  47
C/C=N\[C@](C)(O)[C@@H](C)N  67
C=CN[C@H](C)[C@](C)(N)O  72
C=C[C@@](C)(O)N[C@@H](C)N  86

---

C[C@]1(SS)C=C[C@H](O)C1  0
C[C@H]1OC=C[C@]1(C)SS  14
C=CC(C)(CC=O)SS  44
CC1S(=S)C1(C)CC=O  55
C=COC/C=C(/C)SS  104
C=COC/C=C(\C)SS  109

---

CC/C(OC)=C1\CC(O)=N1  0
C=C(O)/N=C\C(=C/C)OC  23
C=C(O)N=C=C(CC)OC  60

---

C=CN1CSCC1S  0
C=CN1CSCCS1  18
C=C/N=C\SCCS  34
C/C=N/CSCC=S  41
C/C=N\CSCC=S  58
C=CSN(C=C)CS  98

---

CC(CC=O)C(N)=O  0
CC(/C=C/O)C(N)=O  44
CC(/C=C\O)C(=N)O  87
C[C@H]1[C@H](C=O)[C@@]1(N)O  139
C=CC(N)(O)/C=C/O  166